Calculated barriers (electronic energies, gas phase; relative to separate molecules)

Start: CC(=O)O/C=C\N=[N+]=[N-]

| product | barrier (kcal/mol) | kind |
|---|---|---|
| CC(=O)OC1C=N1.N#N | 34.1 ± 2.1 | loss of nitrogen |
| CC(=O)OC1C=NN=N1 | 40.0 ± 0.6 | ring closure (ring of 5) |
| C=C=O.[N-]=[N+]=NCC=O | 67.9 ± 0.6 | loss of ketene |

Start: C=CN=C.CC1([SiH3])CN1

| product | barrier (kcal/mol) | kind |
|---|---|---|
| C=CN(C)[SiH2]C1(C)CN1 | 43.3 ± 0.7 | addition |
| C/N=C/C[SiH2]C1(C)CN1 | 46.0 ± 0.6 | addition |
| C/C=N/C[SiH2]C1(C)CN1 | 48.4 ± 0.6 | addition |
| C=N[C@@H](C)[C@H]1N[C@]1(C)[SiH3] | 59.3 ± 2.1 | addition |

Start: C=C(C)CN=C=O.F

| product | barrier (kcal/mol) | kind |
|---|---|---|
| C=C(C)C/N=C(/O)F | 37.7 ± 0.6 | addition |
| CC(C)(F)CN=C=O | 40.1 ± 0.6 | addition |
| CC(CF)CN=C=O | 52.6 ± 0.6 | addition |

Start: CN=C=O.COO

| product | barrier (kcal/mol) | kind |
|---|---|---|
| CNC(=O)OOC | 30.3 ± 0.5 | addition |

Start: CS(=O)(=O)CN=C=O.F

| product | barrier (kcal/mol) | kind |
|---|---|---|
| CS(=O)(=O)CNC(=O)F | 31.5 ± 0.6 | addition |
| CS(=O)(=O)C/N=C(/O)F | 39.8 ± 0.6 | addition |

Start: CBC.CC(=O)CN=C=O

| product | barrier (kcal/mol) | kind |
|---|---|---|
| CB(C)O/C=N/CC(C)=O | 11.1 ± 0.7 | addition |

Start: CN(C)/C=C/N=[N+]=[N-]

| product | barrier (kcal/mol) | kind |
|---|---|---|
| CN(C)C1C=N1.N#N | 26.7 ± 0.6 | loss of nitrogen |
| CN(C)C1C=NN=N1 | 28.6 ± 0.6 | ring closure (ring of 5) |
| CN(C)[C@@H]1[C@H]2N=NN21 | 60.3 ± 0.6 |  |
| C#CN(C)C.[N-]=[N+]=N | 63.1 ± 0.6 |  |

Start: NCN=C=O.O=[O+][O-]

| product | barrier (kcal/mol) | kind |
|---|---|---|
| O=C=NCNOOO | 25.9 ± 2.1 | addition |